Computed reactions and their energies (gas phase, electronic energies; relative to separate molecules; ±4 kJ/mol)

Nc1ccc(C2=[CH:1]C(=O)NC2=O)[cH:2]c1.[SH2:3]>>NC1=C[CH:2]([SH:3])/C(=C2/C(=O)NC(=O)[CH2:1]2)C=C1
broken S3-H4; formed C1-H4, C2-S3
reaction energy +33 kJ/mol

Nc1ccc(C2=[CH:1]C(=O)NC2=O)[cH:2]c1.[SH2:3]>>NC1=C[CH2:2]/C(=C2/C(=O)NC(=O)[CH:1]2[SH:3])C=C1
broken S3-H4; formed C1-S3, C2-H4
reaction energy +42 kJ/mol